Easiest reactions found, calculated (gas phase, no zero-point energy; reactants and products apart; ±0.7 kcal/mol)

# Cl.O=C(O)CC1C=CCC1

| product | barrier (kcal/mol) | reaction energy (kcal/mol) |
|---|---|---|
| OC(O)(Cl)CC1C=CCC1 | 25.1 | 7.0 |
| O.O=C(Cl)CC1C=CCC1 | 34.4 | 8.6 |
| O=C(O)C[C@H]1CCC[C@H]1Cl | 34.5 | -19.6 |
| O=C(O)C[C@H]1CC[C@@H](Cl)C1 | 35.5 | -18.9 |
| O=C(O)C[C@H]1CC[C@H](Cl)C1 | 39.6 | -18.2 |
| O=C(O)C[C@H]1CCC[C@@H]1Cl | 39.8 | -18.7 |